Calculated reactions (gas phase, no zero-point energy; relative to separate molecules; closed-shell steps only)

CN[N:1]1[CH2:2][NH:3][C:4]1(C)C → CN[N:1]=[C:4](C)C.[CH2:2]=[NH:3] (retro-[2+2] cycloaddition): broken N1–C2, N3–C4; activation energy 55.6 ± 0.6 kcal/mol

CC1(C)N[CH2:3][N:2]1[NH:1]C → CC(C)([NH+]=[CH2:3])[NH:2][N-:1]C (rearrangement): broken N1–H4, N2–C3; formed N2–H4; activation energy 86.3 ± 2.1 kcal/mol

* * *

OCCCC1=C[O:1][CH2:2]1 → OCCCC(C=[O:1])=[CH2:2] (ring opening): broken O1–C2; activation energy 28.8 ± 0.3 kcal/mol

C(C[OH:1])C[C:2]1=[CH:3]OC1 → C1C[O:1][C:2]2(C1)CO[CH2:3]2 (rearrangement): broken O1–H4; formed O1–C2, C3–H4; activation energy 61.0 ± 0.3 kcal/mol

OCCC[C:1]1=[CH:2][O:3][CH2:4]1 → OCCC[C:1]#[CH:2].[O:3]=[CH2:4] (retro-[2+2] cycloaddition): broken C1–C4, C2–O3; activation energy 78.4 ± 0.3 kcal/mol

* * *

C=C(C)[C:1](Br)=[O:2].CSCC(N)[NH2:3] → C=C(C)[C@@:1](Br)([OH:2])[NH:3][C@@H](N)CSC (addition): broken N3–H4; formed C1–N3, O2–H4; activation energy 34.4 ± 0.8 kcal/mol

CSCC(N)[NH2:3].C[C:2](C(=O)Br)=[CH2:1] → CSCC(N)[NH:3][C:2](C)(C(=O)Br)[CH3:1] (addition): broken N3–H4; formed C1–H4, C2–N3; activation energy 60.0 ± 0.8 kcal/mol

C=[C:1](C)[C:2](=O)Br.CSCC(N)[NH2:3] → C=[CH:1]C.CSCC(N)[NH:3][C:2](=O)Br (exchange): broken C1–C2, N3–H4; formed C1–H4, C2–N3; activation energy 71.5 ± 0.9 kcal/mol

* * *

C[C@H:1]1N2CC(C2)[C@:2]1(C)[SH:3] → C[CH2:1]N1CC([C:2](C)=[S:3])C1 (rearrangement): broken C1–C2, S3–H4; formed C1–H4; activation energy 64.2 ± 0.6 kcal/mol

C[C@@H]1N2CC(C2)[C@@:1]1([CH3:2])[SH:3] → CC1N2CC(C2)[C:1]1=[CH2:2].[SH2:3] (loss of hydrogen sulfide): broken C1–S3, C2–H4; formed S3–H4; activation energy 66.8 ± 0.6 kcal/mol

C[C@@H]1N2C[CH:1](C2)[C@@:2]1(C)[SH:3] → CC(N1C[CH2:1]C1)[C:2](C)=[S:3] (rearrangement): broken C1–C2, S3–H4; formed C1–H4; activation energy 72.9 ± 0.6 kcal/mol

C[C@H]1N2CC(C2)[C@:1]1([CH3:2])[SH:3] → CC1N2CC(C2)[C:1]1=[S:3].[CH4:2] (loss of methane): broken C1–C2, S3–H4; formed C2–H4; activation energy 89.0 ± 2.1 kcal/mol

* * *

FC/C=C/[CH:1]=[N:2]/[F:3] → FC/C=C/[C:1]#[N:2].[FH:3] (loss of hydrogen fluoride): broken C1–H4, N2–F3; formed F3–H4; activation energy 50.4 ± 0.5 kcal/mol

* * *

CC[C@H](C)[CH2:1][C@H:2](C)[SH:3] → CCC(C)/[CH:1]=[CH:2]\C.[SH2:3] (loss of hydrogen sulfide): broken C1–H4, C2–S3; formed S3–H4; activation energy 75.0 ± 0.6 kcal/mol

CC[C@H](C)[CH2:1][C@H:2](C)[SH:3] → CCC(C)[CH3:1].C[CH:2]=[S:3] (fragmentation): broken C1–C2, S3–H4; formed C1–H4; activation energy 79.5 ± 0.6 kcal/mol

CC[C@H](C)C[C@H:1]([CH3:2])[SH:3] → CCC(C)C[CH:1]=[S:3].[CH4:2] (loss of methane): broken C1–C2, S3–H4; formed C2–H4; activation energy 91.6 ± 2.1 kcal/mol

* * *

C[C@@H](C[C:1](S)=[S:2])[C@@H](N)[OH:3] → C[C@H]1C[C:1](S)([SH:2])[O:3][C@@H]1N (rearrangement): broken O3–H4; formed C1–O3, S2–H4; activation energy 34.7 ± 0.6 kcal/mol

C[C@H](CC(=S)S)[C@H:1]([NH2:2])[OH:3] → CC(CC(=S)S)[CH:1]=[O:3].[NH3:2] (loss of ammonia): broken C1–N2, O3–H4; formed N2–H4; activation energy 40.8 ± 0.6 kcal/mol

C[C@@H](CC(=S)S)[C@@H:1]([NH2:2])[OH:3] → CC(CC(=S)S)[CH:1]=[NH:2].[OH2:3] (loss of water): broken C1–O3, N2–H4; formed O3–H4; activation energy 56.4 ± 0.6 kcal/mol

N[C@@H](O)[C@@H:2]([CH3:1])[CH2:3]C(S)=[S:4] → NC(O)[CH:2]=[CH2:1].SC(=[CH2:3])[SH:4] (fragmentation): broken C1–H5, C2–C3; formed S4–H5; activation energy 58.0 ± 0.6 kcal/mol

C[C@H]([C@@H](N)O)[CH2:1]C(S)=[S:2] → C[C@H]([C@@H](N)O)[CH:1]=C(S)[SH:2] ([1,3] hydrogen shift): broken C1–H3; formed S2–H3; activation energy 65.4 ± 0.6 kcal/mol

C[C@@H]([C@H](N)O)[CH2:1][C:2](=S)[SH:3] → CC(C(N)O)[CH3:1].S=[C:2]=[S:3] (fragmentation): broken C1–C2, S3–H4; formed C1–H4; activation energy 74.3 ± 0.6 kcal/mol

* * *

C/[CH:1]=C\C=[N:2]\CN → C[CH:1]1C=C[N:2]1CN (ring closure (ring of 4)): formed C1–N2; activation energy 47.9 ± 0.5 kcal/mol

C/C=C\C=[N:1]\[CH2:2][NH2:3] → C/C=C\C=[NH:1].[CH2:2]=[NH:3] (fragmentation): broken N1–C2, N3–H4; formed N1–H4; activation energy 57.0 ± 0.5 kcal/mol

C/C=[CH:1]\C=[N:2]\CN → CC=[C:1]=C[NH:2]CN ([1,3] hydrogen shift): broken C1–H3; formed N2–H3; activation energy 72.2 ± 0.5 kcal/mol

C/C=[CH:1]\C=N\[CH2:2][NH2:3] → CC=[C:1]=CN=[CH2:2].[NH3:3] (loss of ammonia): broken C1–H4, C2–N3; formed N3–H4; activation energy 81.0 ± 0.5 kcal/mol

C/[CH:1]=C\C=N\[CH2:2]N → C[CH2:1]/C=C/N=[CH:2]/N ([1,5] hydrogen shift): broken C2–H3; formed C1–H3; activation energy 85.7 ± 0.5 kcal/mol

* * *

CPCC(=[CH2:1])[NH:2][CH2:3][CH3:4] → CPCC([CH3:1])=[NH:2].[CH2:3]=[CH2:4] (loss of ethylene): broken N2–C3, C4–H5; formed C1–H5; activation energy 56.9 ± 0.6 kcal/mol

CC[NH:2]C(CPC)=[CH2:1] → CC/[N:2]=C(\CPC)[CH3:1] ([1,3] hydrogen shift): broken N2–H3; formed C1–H3; activation energy 63.0 ± 0.6 kcal/mol

C=C(NCC)[CH2:1][PH:2][CH3:3] → C=C(NCC)[CH3:1].[PH:2]=[CH2:3] (fragmentation): broken C1–P2, C3–H4; formed C1–H4; activation energy 72.8 ± 2.1 kcal/mol

C=C([CH2:1]PC)[NH:2]CC → C=C([CH-:1]PC)[NH2+:2]CC ([1,3] hydrogen shift): broken C1–H3; formed N2–H3; activation energy 74.4 ± 0.6 kcal/mol

C=C(CPC)[NH:1][CH2:2][CH3:3] → C=C(CPC)[NH2:1].[CH2:2]=[CH2:3] (loss of ethylene): broken N1–C2, C3–H4; formed N1–H4; activation energy 79.4 ± 0.6 kcal/mol

* * *

C#CC(=[CH2:1])[CH:2](C)[O:3][CH2:4]C → C#C/C([CH3:1])=[CH:2]\C.C[CH:4]=[O:3] (loss of acetaldehyde): broken C2–O3, C4–H5; formed C1–H5; activation energy 44.9 ± 0.4 kcal/mol

C=C(C(C)O[CH2:3]C)[C:2]#[CH:1] → C=C1[C@@H](C)O[C@@H:3](C)[C:2]1=[CH2:1] (rearrangement): broken C3–H4; formed C1–H4, C2–C3; activation energy 62.0 ± 2.0 kcal/mol

* * *

CC1=C(Cl)/[C:3](=C(/F)[O:2][CH3:1])C1 → CC1=C(Cl)[C:3](C(F)=[O:2])([CH3:1])C1 ([1,3] shift of a group): broken C1–O2; formed C1–C3; activation energy 47.3 ± 2.1 kcal/mol

* * *

C[NH:1]/C=N\C(CCS)=[O:2] → C/[N:1]=C\N=C(\CCS)[OH:2] ([1,5] hydrogen shift): broken N1–H3; formed O2–H3; activation energy 47.0 ± 0.6 kcal/mol

SCCC(/N=C\[NH:2][CH3:1])=[O:3] → SCC/C(=N/C=[NH:2])[O:3][CH3:1] ([1,5] shift of a group): broken C1–N2; formed C1–O3; activation energy 81.5 ± 0.6 kcal/mol